Calculated reactions, lowest barriers found (gas phase, electronic energies; relative to separate molecules; machine-learned potential, ±4 kJ/mol)

Start: C#Cc1ccc(F)cc1.c1cc[nH]c1

| product | barrier (kJ/mol) | reaction energy (kJ/mol) |
|---|---|---|
| C#C[C@]12C=C[C@](F)(C=C1)[C@@H]1C=CN[C@@H]12 | 188 | 103 |
| C#CC1=C[C@@H]2C(F)=C[C@H]1[C@@H]1C=CN[C@@H]12 | 197 | 97 |
| C=C(c1ccc(F)cc1)n1cccc1 | 255 | -147 |
| C#Cc1ccc(F)cc1C1C=CCN1 | 262 | 11 |
| C=C=C1C=CC(F)=CC1c1cc[nH]c1 | 304 | 27 |